Calculated relative energies of isomers, kcal/mol (electronic energies, gas phase; best shapes found; from a machine-learned potential, ±0.6 kcal/mol)

isomer,energy
COC1=NC(C)OC1=N,0.0
CO/C(C#N)=N/C(C)O,13.2
C=C/N=C(/OC)C(=N)O,18.7
C=COC(=N)C(=N)OC,25.3
COc1[nH+]c(C)oc1[NH-],42.3

isomer,energy
Fc1ccc(CS)cc1,0.0
FC1=CCC2(C=C1)CS2,28.3
F[C@@H]1C=C[C@@]2(C=C1)CS2,28.5

isomer,energy
CCC(C)(C)[SiH](C)C,0.0
CCC(C)(C)C[SiH2]C,8.2
CC[SiH2]C(C)(C)CC,13.6

isomer,energy
SCc1cccs1,0.0
S/C=C1/C=CCS1,12.0
S/C=C1\C=CCS1,15.2
C1=CC2(CS2)SC1,17.4
C1=CSC2(C1)CS2,18.5
SC=C=C/C=C\S,47.8
C1=C2CS[S+]2[CH-]C1,47.9

isomer,energy
COC(F)(OC=O)C1=NC1,0.0
CO[C@]1(F)O[C@@H](O)[C@H]2N=C21,20.7
CO/C(F)=C1\CN1OC=O,43.1

isomer,energy
B/P=C/N=C=C=C=N,0.0
BP1C=NC1=C=C=N,2.1
BPC(=C=C=N)[N+]#[C-],6.8

isomer,energy
COC(=O)C(C)(P)CO,0.0
COC1(OC)PC1CO,41.7
COC(OC)=C(P)CO,41.9
COC(OC)C1(P)CO1,54.1

isomer,energy
CN[SiH2]CCC(C)C,0.0
CNCCC(C)C[SiH3],27.3
CNC([SiH3])CC(C)C,29.1
C[NH2+]C([SiH2-])CC(C)C,71.5

isomer,energy
CC1SC(=N)CC1=N,0.0
CC(=N)SC(C)C#N,2.5
CCSC(=N)CC#N,4.7
C=CC(=N)CC(N)=S,5.1
CC(=N)C(C)SC#N,6.9
C=C(N)C(C)SC#N,9.8
CC(=S)C(=N)CC=N,20.0

isomer,energy
C=C1C(Cl)=C1C#N,0.0
N#CC1=C(Cl)C=C1,1.0
N#CC12CC1=C2Cl,19.2